Isomers by computed energy, kcal/mol (gas phase, no zero-point energy; best shapes found; machine-learned potential)

CC(=O)OCC(=O)C(=O)C[SiH3] < CC(=O)OCC(=O)/C(O)=C/[SiH3] < CC(=O)OCC1(O)O/C1=C/[SiH3] < CC(=O)O/C=C1/OC1(O)C[SiH3]
0.0, 7.2 ± 0.8, 32.3 ± 0.8, 37.9 ± 0.8

---

CN(C)/C=C(\O)C(=O)CCF < CN(C)CC(=O)C(=O)CCF < CN(C)CC(=O)/C(O)=C/CF < C=[N+](C)C/C(O)=C(\[O-])CCF
0.0, 5.2 ± 0.8, 6.9 ± 0.8, 40.4 ± 0.8

---

C#CP/C(O)=C/C < C=C=[PH]=C(O)C=C < CC1C=C=[PH]=C1O
0.0, 37.8 ± 0.5, 39.1 ± 2.1

---

CC(=O)CCC(=O)C(=O)CBr < CC1=CCC(=O)C(O)(CBr)O1 < CC1=CCC(O)(C(=O)CBr)O1 < CC(=O)CCC(=O)/C(O)=C\Br < C=C(O)CCC(=O)C(=O)CBr
0.0, 1.7 ± 0.8, 4.5 ± 0.8, 10.0 ± 0.8, 12.5 ± 0.8

---

NCC1CSCN1 < SCC1CNCN1 < C=NC(CN)CS
0.0, 6.6 ± 0.5, 13.8 ± 0.5

---

C[C@]1(N)[C@@H](N)CO[C@@H]1S < C[C@@](N)(C=S)[C@@H](N)CO < CC(=N)C(N)COCS < C[C@@]1([NH3+])[C-](S)OC[C@@H]1N
0.0, 9.4 ± 0.7, 11.8 ± 0.6, 63.0 ± 0.6